Easiest calculated reactions found for CC(=O)C(C)(C)C, by partner (gas phase, electronic energies; reactants and products apart; closed-shell steps only; from a machine-learned potential)

| partner | products | barrier (kcal/mol) | reaction energy (kcal/mol) |
|---|---|---|---|
| methylamine | CNC(C)(O)C(C)(C)C | 29.1 ± 0.6 | -7.7 ± 0.6 |
| trimethylphosphine | CC(=O)CP(C)C.CC(C)C | 87.9 ± 0.8 | 0.0 ± 0.8 |
| hydrogen sulfide | CC(C)(C)C(C)(O)S | 35.9 ± 0.6 | -6.8 ± 0.6 |
| hydrogen fluoride | CC(C)(C)C(C)(O)F | 30.6 ± 0.6 | -9.6 ± 0.6 |
| water | CC(C)(C)C(C)(O)O | 36.9 ± 0.4 | -7.5 ± 0.3 |
| pyridine | C=C(OC1C=CC=CN1)C(C)(C)C | 39.4 ± 0.9 | 20.7 ± 0.9 |
| phosphine | CC(C)(C)C(C)(O)P | 46.6 ± 0.6 | -6.5 ± 0.6 |